Isomers by computed energy, kcal/mol (electronic energies, gas phase; best shapes found; ±0.7 kcal/mol)

CC(=O)C(=O)P(C)Br < C=C(O)C(=O)P(C)Br < CP(Br)C1(O)CC1=O < CP(Br)C1=C(O)CO1
0.0, 4.3, 32.7, 37.3

C=C1NC=C(C#CCF)O1 < NC=C=C=C(C=C=O)CF < C#CO/C(C#CCF)=C\N < C#COC(=C=C=C)C(N)F < C#COC(=C=C=CF)CN
0.0, 4.8, 42.2, 46.9, 57.5

CC[C@](C)(F)[C@@]1(N)S[C@@H]1C < CC[C@@]1(F)C[C@@H](C)[C@]1(N)S < C=C[C@](N)(S)[C@@](C)(F)CC < C=C[C@]([NH3+])([S-])[C@@](C)(F)CC
0.0, 5.6, 9.1, 25.6

CC1(C)CC2C=CCN1C2 < CC(C)(C)C1C=CC=NC1 < CC(C)(C)N1C=CC=CC1 < C=C/C=C\C=N\C(C)(C)C < CC(C)(C)N1[C@H]2C=CC[C@H]21 < CC(C)(C)[N+]1=CCC=C[CH-]1
0.0, 0.8, 6.1, 14.9, 20.1, 25.9

C/N=C(\CO)C(C)=O < C=C(O)/C(CO)=N/C < C/N=C1\COC1(C)O < CNC1(C(C)=O)CO1 < C=[N+]1[C-](CO)C1(C)O
0.0, 9.0, 14.1, 14.8, 60.4

N#C/N=C\C=C=C(F)S < N=C1N=CC=C=C(F)S1 < N=C=NC1C=C1C(F)=S < NC1=NC=C=C=C(F)S1 < FC1=C2C=CN=C(N2)S1
0.0, 6.7, 13.3, 22.6, 32.9